Calculated reactions, lowest barriers found (electronic energies, gas phase; products apart; closed-shell steps only; ±0.6 kcal/mol)

# C=C(O)C(C)(CC)CCl
* CCC(C)(CCl)C(C)=O, reaction energy -10.3 kcal/mol; Ea = 57.7 kcal/mol
* C#CC(C)(CC)CCl.O, reaction energy 29.5 kcal/mol; Ea = 82.0 kcal/mol
* C=C=O.CCC(C)CCl, reaction energy 16.9 kcal/mol; Ea = 93.6 kcal/mol

# N#C/C=N\CCl
* C=NC(Cl)C#N, reaction energy 1.8 kcal/mol; Ea = 55.3 kcal/mol
* N=C=C/N=C/Cl, reaction energy 18.5 kcal/mol; Ea = 55.5 kcal/mol